Computed reactions and their energies (electronic energies, gas phase; reactants and products apart; from a machine-learned potential, ±3 kJ/mol)

reactant: CS[CH2:3]C#[N:4].O=COO[C:2]#[CH:1]
product: CS[CH:3]=C=[N:4][C:2](OOC=O)=[CH2:1]
bonds: broken C3–H5; formed C1–H5, C2–N4
reaction energy: -104 kJ/mol

reactant: C#COO[CH:1]=[O:2].CS[CH2:3]C#[N:4]
product: C#COO[CH:1]([OH:2])[N:4]=C=[CH:3]SC
bonds: broken C3–H5; formed C1–N4, O2–H5
reaction energy: 83 kJ/mol


reactant: C[N:2]([CH3:1])[CH:3](CN)C(F)=[C:4]=O
product: C[N:2]=[CH2:1].NC/[CH:3]=C(\F)[CH:4]=O
bonds: broken C1–H5, N2–C3; formed C4–H5
reaction energy: -4 kJ/mol

reactant: CN(C)[CH:1](C(F)=[C:4]=O)[CH2:2][NH2:3]
product: CN(C)/[CH:1]=C(\F)[CH:4]=O.[CH2:2]=[NH:3]
bonds: broken C1–C2, N3–H5; formed C4–H5
reaction energy: 3 kJ/mol

reactant: CN(C)[CH:1]([CH2:2]N)[C:3](F)=C=[O:4]
product: CN(C)/[CH:1]=[CH:2]\N.F[C:3]#C[OH:4]
bonds: broken C1–C3, C2–H5; formed O4–H5
reaction energy: 231 kJ/mol

reactant: CN(C)[CH:1]([CH2:2]N)[C:3](F)=C=O
product: CN(C)[CH2:1][CH:2](N)[C:3](F)=C=O
bonds: broken C1–C3, C2–H4; formed C1–H4, C2–C3
reaction energy: -8 kJ/mol